[R]C=C=C with bromide (addition): calculated barriers for 10 substituents R (electronic energies, gas phase; relative to the pair in contact; lowest routes found)

R = bromo: C=C=CBr.[Br-] → [CH2-]/C(Br)=C\Br

barrier, reaction energy (eV)
R = bromo, 1.06 ± 0.02, +1.00 ± 0.02
R = formyl, 0.52 ± 0.02, +0.44 ± 0.02
R = 4-chlorophenyl, 0.78 ± 0.03, +0.72 ± 0.03
R = cyano, 0.58 ± 0.02, +0.44 ± 0.02
R = methylsulfonyl, 0.61 ± 0.03, +0.53 ± 0.03
R = trifluoromethoxy, 1.05 ± 0.04, +0.97 ± 0.03
R = chloro, 1.13 ± 0.02, +1.09 ± 0.02
R = carbamoyl, 0.99 ± 0.02, +0.94 ± 0.02
R = methylthio, 1.17 ± 0.02, +1.08 ± 0.02
R = dihydroxyboryl, 1.18 ± 0.03, +1.17 ± 0.03